Calculated relative energies of isomers, kcal/mol (gas phase, no zero-point energy; best shapes found; ±0.6 kcal/mol)

CCC1(C)SC1(C)C < CCC1CSC1(C)C < CCC(=S)C(C)(C)C < C/C=C(\C)C(C)(C)S < C=C(CC)C(C)(C)S < C=C(C)C(C)(S)CC < CC/C(C)=C(\C)SC < C/C=C(/C)C(C)(C)S
0.0, 2.2, 2.5, 5.6, 6.8, 7.0, 7.1, 9.5

C/C=N/N=C/O < C=CNNC=O < C=CN/N=C/O < C=C/N=N/CO < OC1CC=[NH+][N-]1 < C=C[NH2+]/N=[C-]/O
0.0, 4.5, 13.3, 18.4, 18.8, 63.9

[C-]#[N+]C(CC)(CN(C)C)OC < CC[C@@]1(OC)N=C[C@H]1N(C)C < CC[C@@]1(OC)N2C[C@]21N(C)C
0.0, 4.3, 24.7

CC(=O)NC(C)(C)NN < C/C(O)=N\C(C)(C)NN < C/C([O-])=N/C(C)(C)[NH2+]N < CC(=O)[NH2+]C(C)(C)[N-]N
0.0, 14.8, 31.5, 79.4

C=C/C(Cl)=C\C#CC < CC#C/C=C/C=C/Cl < CC#CC=C=CCCl < C/C=C1C=C\1/C=C\Cl
0.0, 0.5, 17.8, 27.8

CC1(C)CCCSC1 < C=CC(C)(C)CSC < CS[C@@H]1[C@@H](C)C1(C)C
0.0, 23.3, 25.9